Easiest computed reactions found for c1ccc(-c2cccs2)nc1, by partner (electronic energies, gas phase; relative to separate molecules; ±4 kJ/mol)

| partner | products | barrier (kJ/mol) | reaction energy (kJ/mol) |
|---|---|---|---|
| borane | BC1C=CCN=C1c1cccs1 | 112 | -18 |
| cyclopentadiene | C1=C[C@H]2[C@H]3C=C[C@H](C3)[C@@]2(c2ccccn2)S1 | 117 | -27 |
| hydrogen fluoride | FC1C=CC=C(c2cccs2)N1 | 140 | 44 |
| dimethylborane | CB(C)C1C=CC=N/C1=C1/CC=CS1 | 157 | 59 |
| formic acid | O=COC1CC=C(c2ccccn2)S1 | 179 | 25 |
| hydroxyborane | OBC1(c2cccs2)C=CCC=N1 | 188 | 13 |